Computed reactions and their energies (electronic energies, gas phase; reactants and products apart; closed-shell steps only; ±3 kJ/mol)

O=C=C(C#CCl)C1CCS1

| product | reaction energy (kJ/mol) |
|---|---|
| O=C/C(C#CCl)=C\CC=S | 3 |
| C1=CSC1.O=C=C=C=CCl | 128 |
| O=C1C(=C=CCl)C2C[CH-][S+]12 | 174 |

---

CC(O)P1NO1.NC(=O)CCl

| product | reaction energy (kJ/mol) |
|---|---|
| C[C@@H](O[C@@](N)(O)CCl)P1NO1 | 11 |
| CC(O)P(NO)NC(=O)CCl | -102 |

---

C=C(OCS)[SiH](C)C=O

| product | reaction energy (kJ/mol) |
|---|---|
| C=S.CC(=O)[SiH](C)C=O | 52 |
| C=C(O)[SiH](C)C=O.C=S | 70 |
| C=C1OCS[SiH]1C.[C-]#[O+].[H][H] | -28 |
| C[Si@@H](C=O)[C@H]1CSCO1 | -51 |
| C[Si@@H](C=O)[C@@H]1CSCO1 | -52 |
| C=C(OCS)/[Si](C)=C\O | 98 |

---

CO/C(=C\N)OC(O)F

| product | reaction energy (kJ/mol) |
|---|---|
| COC(=O)CN.O=CF | -82 |
| CO/C(=C\N)OC=O.F | 17 |
| CO/C(O)=C\N.O=CF | 38 |
| C[C@@](O)(C=N)O[C@@H](O)F | -83 |

---

CC#CC(C)(N)ONCC

| product | reaction energy (kJ/mol) |
|---|---|
| CC#CC(C)(N)O.CC=N | -90 |
| C/C=C1/NC1(C)ONCC | 40 |

---

CO[C@@]1(C)O[C@]1(Cl)C#N

| product | reaction energy (kJ/mol) |
|---|---|
| COC(C)(C#N)C(=O)Cl | -107 |
| C=C(OC)OC(Cl)=C=N | 115 |
| C=C1OC1(Cl)C#N.CO | 148 |

---

CC1(C)CPC(N)S1

| product | reaction energy (kJ/mol) |
|---|---|
| CC1(C)CP=CS1.N | 32 |
| CC(C)(S)CPC=N | 68 |
| CC(C)(S)C/P=C/N | 58 |
| CC(C)(S)C/P=C\N | 46 |
| CC(C)(CP)SC=N | 78 |
| CC(C)=CPC(N)S | 80 |

---

C=NC(C(=O)Cl)C1(C)CC1

| product | reaction energy (kJ/mol) |
|---|---|
| C=NC(=C=O)C1(C)CC1.Cl | 118 |
| CC1(/C=N/CCl)CC1.[C-]#[O+] | 22 |
| C#N.CC1(/C=C(/O)Cl)CC1 | 79 |
| CC1(C2=NCOC2Cl)CC1 | -28 |
| C=[NH+]/C(=C(\[O-])Cl)C1(C)CC1 | 32 |
| C/N=C\C(=O)Cl.CC1=CC1 | 214 |
| C[C@@]12CCCN1[C@@H]2C(=O)Cl | -53 |
| C=C[C@@H](C)[C@H](N=C)C(=O)Cl | -18 |